Calculated reaction path (gas phase, no zero-point energy; ±0.6 kcal/mol)

CO/C(OCO)=C(/C)O → C=O.COC(=O)C(C)O (loss of formaldehyde)

19
reactant, positions in Å
C -1.50 2.01 -0.53
O -0.84 0.84 -1.01
C -0.22 0.12 -0.01
O 0.74 0.78 0.69
C 1.93 0.97 -0.06
O 2.65 -0.21 -0.24
C -0.58 -1.15 0.20
C 0.05 -2.07 1.18
O -1.61 -1.71 -0.50
H -1.97 2.48 -1.39
H -0.78 2.70 -0.08
H -2.26 1.75 0.21
H 2.55 1.64 0.53
H 1.67 1.42 -1.02
H 2.18 -0.76 -0.85
H 0.86 -1.57 1.70
H 0.44 -2.95 0.67
H -0.69 -2.40 1.90
H -1.91 -1.04 -1.13

19
transition state, 27.6 kcal/mol above the reactant
C 2.06 -0.99 1.35
O 1.57 -0.62 0.06
C 0.23 -0.47 -0.05
O -0.52 -0.60 0.97
C -1.01 1.02 1.57
O -0.79 1.87 0.63
C -0.21 0.15 -1.22
C -1.61 -0.03 -1.73
O 0.69 0.38 -2.24
H 3.14 -0.99 1.25
H 1.75 -0.28 2.10
H 1.70 -1.99 1.61
H -0.35 1.04 2.43
H -2.04 0.73 1.77
H -0.43 1.24 -0.34
H -1.94 0.86 -2.25
H -2.29 -0.23 -0.90
H -1.64 -0.87 -2.42
H 1.58 0.31 -1.87

19
product, -12.9 kcal/mol relative to the reactant
C 2.27 -1.24 1.10
O 1.71 -0.58 -0.04
C 0.39 -0.40 0.00
O -0.30 -0.75 0.93
C -1.62 1.48 1.94
O -1.24 2.37 1.23
C -0.12 0.37 -1.20
C -1.51 -0.05 -1.59
O 0.72 0.21 -2.33
H 3.33 -1.34 0.89
H 2.10 -0.65 1.99
H 1.82 -2.22 1.22
H -1.06 1.17 2.84
H -2.55 0.93 1.74
H -0.14 1.42 -0.88
H -1.85 0.54 -2.43
H -2.20 0.09 -0.76
H -1.52 -1.10 -1.88
H 1.63 0.27 -2.04

Bond lengths, start to saddle to product (Å; atoms in order): O4–C5 1.42, 1.80, 2.78; O6–H15 0.96, 1.21, 2.56; C7–H15 2.97, 1.42, 1.10


C=C1CCC1(Cl)OC → COC1=C(CCl)CC1 ([1,3] shift of a group)

17
reactant, positions in Å
C 0.32 0.63 -1.84
C -0.03 0.72 -0.57
C -0.14 1.86 0.42
C -0.26 0.82 1.57
C -0.40 -0.29 0.52
Cl -2.16 -0.77 0.31
O 0.37 -1.38 0.78
C 0.53 -2.30 -0.29
H 0.59 1.52 -2.40
H 0.32 -0.31 -2.38
H -1.06 2.44 0.28
H 0.71 2.54 0.47
H 0.67 0.69 2.11
H -1.09 0.93 2.25
H -0.44 -2.57 -0.71
H 1.00 -3.19 0.14
H 1.18 -1.89 -1.06

17
transition state, 33.8 kcal/mol above the reactant
C -0.03 0.51 -1.76
C 0.24 0.71 -0.46
C 0.05 1.89 0.48
C 0.00 0.88 1.66
C 0.24 -0.19 0.65
Cl -2.39 -0.70 -0.74
O 0.43 -1.43 0.86
C 0.50 -2.31 -0.29
H -0.27 1.34 -2.41
H -0.03 -0.47 -2.20
H -0.88 2.43 0.32
H 0.89 2.59 0.53
H 0.78 0.96 2.42
H -0.97 0.77 2.13
H -0.49 -2.30 -0.75
H 0.75 -3.28 0.12
H 1.27 -1.96 -0.96

17
product, -0.8 kcal/mol relative to the reactant
C -0.25 0.39 -1.77
C -0.07 0.55 -0.32
C -0.25 1.78 0.56
C 0.12 0.87 1.77
C 0.22 -0.23 0.75
Cl -2.00 0.27 -2.21
O 0.49 -1.51 1.00
C 0.47 -2.35 -0.15
H 0.12 1.26 -2.31
H 0.22 -0.50 -2.17
H -1.26 2.17 0.60
H 0.46 2.59 0.37
H 1.06 1.12 2.27
H -0.67 0.74 2.51
H -0.48 -2.26 -0.68
H 0.60 -3.37 0.20
H 1.30 -2.09 -0.82

Bond lengths, start to saddle to product (Å; atoms in order): C5–Cl6 1.83, 3.01, 3.74; C1–Cl6 3.57, 2.84, 1.81


CCC#CC(=S)C(C)=N → CCC1=C=C([S-])C(C)=[NH+]1 (ring closure (ring of 5))

18
reactant, positions in Å
C 2.57 0.62 -2.13
C 1.37 -0.26 -2.49
C 0.31 -0.17 -1.49
C -0.54 -0.08 -0.64
C -1.56 0.05 0.33
S -3.07 0.54 -0.08
C -1.20 -0.28 1.75
C -2.26 -0.14 2.80
N -0.00 -0.67 1.95
H 3.00 0.31 -1.18
H 2.27 1.66 -2.04
H 3.34 0.55 -2.90
H 0.97 0.03 -3.47
H 1.69 -1.30 -2.57
H -2.63 0.89 2.84
H -3.12 -0.77 2.57
H -1.86 -0.41 3.77
H 0.13 -0.87 2.95

18
transition state, 32.3 kcal/mol above the reactant
C 2.44 0.51 -0.90
C 1.45 -0.43 -1.57
C 0.06 -0.23 -1.14
C -1.13 0.06 -1.61
C -2.06 0.09 -0.50
S -3.69 0.20 -0.50
C -1.32 -0.12 0.82
C -1.92 -0.02 2.17
N -0.09 -0.38 0.57
H 2.51 0.32 0.17
H 2.14 1.55 -1.04
H 3.44 0.38 -1.32
H 1.46 -0.28 -2.65
H 1.75 -1.47 -1.39
H -1.68 0.95 2.60
H -3.00 -0.11 2.10
H -1.52 -0.79 2.84
H 0.57 -0.54 1.32

18
product, 20.1 kcal/mol relative to the reactant
C 2.45 0.73 -1.01
C 1.51 -0.39 -1.45
C 0.14 -0.25 -0.88
C -1.07 0.01 -1.43
C -2.10 0.06 -0.44
S -3.75 0.35 -0.58
C -1.41 -0.19 0.78
C -1.96 -0.24 2.16
N -0.10 -0.36 0.50
H 2.59 0.74 0.07
H 2.05 1.70 -1.31
H 3.43 0.60 -1.47
H 1.41 -0.40 -2.53
H 1.92 -1.36 -1.16
H -1.60 0.60 2.75
H -3.04 -0.19 2.11
H -1.66 -1.16 2.66
H 0.61 -0.55 1.19

Changing bonds at start, saddle and product (Å; atoms numbered as listed): C3–N9 3.50, 1.72, 1.40